Easiest reactions found, calculated (gas phase, electronic energies; machine-learned potential)

product, barrier, reaction energy (kcal/mol)

From N[C@@]12N=C1CO[C@@H]2Cl
NC1=N[C]COC1Cl	19.1 ± 0.6	2.0 ± 2.1
N=C1N=CCOC1Cl	73.6 ± 0.6	-49.7 ± 0.6